Calculated reaction energies (gas phase, electronic energies; relative to separate molecules; products apart, ions in contact; closed-shell steps only)

reactant: C#C[C@](C)(O)[C@@H](C)[C:1](N)([NH2:2])[SH:3]
product: C#C[C@](C)(O)[C@@H](C)[C:1](N)=[NH:2].[SH2:3]
bonds: broken C1–S3, N2–H4; formed S3–H4
reaction energy: +0.04 ± 0.03 eV

reactant: C#C[C@](C)(O)[C@@H:1](C)[C:2](N)([NH2:3])[SH:4]
product: C#CC(C)(O)[C:1](C)=[C:2](N)[NH2:3].[SH2:4]
bonds: broken C1–H5, C2–S4, N3–H6; formed N3–H5, S4–H6
reaction energy: +0.59 ± 0.03 eV

reactant: C#[C:1][C@@:2](C)([C@@H](C)C(N)(N)S)[OH:3]
product: C#[CH:1].CC(C(N)(N)S)[C:2](C)=[O:3]
bonds: broken C1–C2, O3–H4; formed C1–H4
reaction energy: +0.34 ± 0.03 eV

reactant: C[C@@H](C(N)(N)S)[C@@](O)([C:2]#[CH:1])[CH3:3]
product: C[C@@H](C(N)(N)S)[C@@]1(O)[C:2](=[CH2:1])[CH2:3]1
bonds: broken C3–H4; formed C1–H4, C2–C3
reaction energy: +0.08 ± 0.03 eV

reactant: N#CP1C[CH:4]=[CH:3]1.NC(S)C(=[CH2:1])[SH:2]
product: N#CP1C[CH2:4][C@@H:3]1[CH2:1]C([C@H](N)S)=[S:2]
bonds: broken S2–H5; formed C1–C3, H5–C4
reaction energy: -1.36 ± 0.04 eV

reactant: N#CP1C[CH:4]=[CH:3]1.NC(S)C(=[CH2:1])[SH:2]
product: N#CP1C[CH:4]([CH2:1]C(C(N)S)=[S:2])[CH2:3]1
bonds: broken S2–H5; formed C1–C4, H5–C3
reaction energy: -1.32 ± 0.04 eV

reactant: N#CP1[CH:3]=C[CH2:4]1.NC(S)[C:2](S)=[CH2:1]
product: N#CP1[C@@H:3]([CH2:1][C@H:2](S)[C@H](N)S)C=[CH:4]1
bonds: broken C4–H5; formed C1–C3, C2–H5
reaction energy: -1.05 ± 0.04 eV

reactant: O[CH2:1][CH+:2]c1ccccc1
product: [OH+]=[CH:1][CH2:2]c1ccccc1
bonds: broken C1–H3; formed C2–H3
reaction energy: -0.29 ± 0.02 eV

reactant: O[CH2:1][CH+]c1cccc[cH:2]1
product: [OH+]=[CH:1]/C=C1/C=CC=C[CH2:2]1
bonds: broken C1–H3; formed C2–H3
reaction energy: -0.03 ± 0.02 eV

reactant: c1cc[cH:3]c([CH+:2]C[OH:1])c1
product: C1=C[CH2:3]C([CH:2]2C[O:1]2)=C[CH+]1
bonds: broken O1–H4; formed O1–C2, C3–H4
reaction energy: +1.17 ± 0.02 eV

reactant: O[CH2:1][CH+]c1cc[cH:2]cc1
product: [OH+]=[CH:1]C=C1C=C[CH2:2]C=C1
bonds: broken C1–H3; formed C2–H3
reaction energy: -0.20 ± 0.02 eV

reactant: c1ccc([CH+:1][CH2:2][OH:3])cc1
product: [CH2:2]=[O:3].c1ccc([CH2+:1])cc1
bonds: broken C1–C2, O3–H4; formed C1–H4
reaction energy: +0.72 ± 0.02 eV

reactant: OC[CH+:2]c1cc[cH:1]cc1
product: OC[CH:2]1[C+]2C=C[CH:1]1C=C2
bonds: formed C1–C2
reaction energy: +3.32 ± 0.02 eV

reactant: C[B:1](O)/[C:2](=C\Cl)S[C:3]#[N:4]
product: C[B:1](O)/[N:4]=[C:3]1/S/[C:2]1=C/Cl
bonds: broken B1–C2; formed B1–N4, C2–C3
reaction energy: +0.36 ± 0.03 eV

reactant: CB(/C(=C\Cl)S[C:2]#[N:3])[OH:1]
product: CB1/C(=C\Cl)S[C:2](=[NH:3])[O:1]1
bonds: broken O1–H4; formed O1–C2, N3–H4
reaction energy: -0.39 ± 0.03 eV

reactant: CB(O)/[C:1](=C\Cl)[S:2]C#[N:3]
product: CB(O)/[C:1](=C\Cl)[N:3]=C=[S:2]
bonds: broken C1–S2; formed C1–N3
reaction energy: -0.28 ± 0.03 eV

reactant: CB(O)/C(SC#[N:2])=[CH:1]\Cl
product: C/[B-](O)=C1/S[C][NH+:2]=[C:1]1Cl
bonds: broken C1–H3; formed C1–N2, N2–H3
reaction energy: +0.10 ± 0.03 eV

reactant: C=[C:1]=C1[CH2:2][O:3][C:4](=O)[O:5]1
product: C=[C:1]1C(=[O:5])[CH2:2]1.O=[C:4]=[O:3]
bonds: broken C2–O3, C4–O5; formed C1–C2
reaction energy: +0.37 ± 0.01 eV

reactant: C=[C:1]=C1CO[C:2](=O)[O:3]1
product: C=[C:1]1C(=[O:3])CO[C:2]1=O
bonds: broken C2–O3; formed C1–C2
reaction energy: -1.10 ± 0.01 eV

reactant: C=C=C1O[C:3](=O)[O:2][CH2:1]1
product: C=C=C(O[CH:3]=O)[CH:1]=[O:2]
bonds: broken C1–H4, O2–C3; formed C3–H4
reaction energy: +0.57 ± 0.01 eV

reactant: C=[C:1]1[C@H](CO)[C@@:2]1(C)[NH:3]O
product: C=[CH:1]C(CO)/[C:2](C)=[N:3]/O
bonds: broken C1–C2, N3–H4; formed C1–H4
reaction energy: -1.49 ± 0.03 eV